Calculated reactions, lowest barriers found (gas phase, no zero-point energy; products apart; closed-shell steps only; ±0.03 eV)

reactant: C/C(=C/Cl)CCCl
product: C=C/C(C)=C\Cl.Cl
barrier: 2.57 eV
reaction energy: 0.67 eV

reactant: C/C(=C/Cl)CCCl
product: CC1(C(Cl)Cl)CC1
barrier: 2.97 eV
reaction energy: 0.34 eV

reactant: C/C(=C/Cl)CCCl
product: C=C(CCl)CCCl
barrier: 3.38 eV
reaction energy: 0.06 eV

reactant: C/C(=C/Cl)CCCl
product: C/C=C(/Cl)CCCl
barrier: 4.05 eV
reaction energy: 0.00 eV


reactant: CCN1COC(C)=C1C
product: C=C.CC1=NCOC1C
barrier: 2.33 eV
reaction energy: 0.56 eV

reactant: CCN1COC(C)=C1C
product: CC[N+]1=COC(C)[C-]1C
barrier: 2.72 eV
reaction energy: 1.45 eV

reactant: CCN1COC(C)=C1C
product: C/C=[N+]1\COC(C)[C-]1C
barrier: 3.27 eV
reaction energy: 1.27 eV

reactant: CCN1COC(C)=C1C
product: [CH2-]C1=C(C)OC[NH+]1CC
barrier: 3.36 eV
reaction energy: 2.61 eV


reactant: C=C1[C@@H]2COC[C@@]1(N)C2
product: C=C=C(N)COCC=C
barrier: 2.73 eV
reaction energy: 1.09 eV

reactant: C=C1[C@@H]2COC[C@@]1(N)C2
product: C[C@]12C[C@H]1COCC2=N
barrier: 3.30 eV
reaction energy: -0.42 eV

reactant: C=C1[C@@H]2COC[C@@]1(N)C2
product: C=C1C(=N)COCC1C
barrier: 3.66 eV
reaction energy: -0.62 eV

reactant: C=C1[C@@H]2COC[C@@]1(N)C2
product: C=CC1COCC(=N)C1
barrier: 3.87 eV
reaction energy: -0.50 eV

reactant: C=C1[C@@H]2COC[C@@]1(N)C2
product: C#CC1COC[C-]([NH3+])C1
barrier: 3.94 eV
reaction energy: 2.73 eV

reactant: C=C1[C@@H]2COC[C@@]1(N)C2
product: C=C1C(=N)CC1COC
barrier: 4.43 eV
reaction energy: 0.46 eV